Calculated barriers (gas phase, electronic energies; relative to separate molecules; closed-shell steps only)

From C=NOC(C)(S)Cl
1. C=NOC(C)=S.Cl; Ea = 32.4 ± 0.5 kcal/mol
2. C=NO.CC(=S)Cl; Ea = 46.4 ± 0.5 kcal/mol
3. CC(=S)Cl.CN=O; Ea = 53.0 ± 0.6 kcal/mol
4. C#N.CC(O)(S)Cl; Ea = 53.6 ± 0.5 kcal/mol
5. C=NCl.CC(=O)S; Ea = 56.9 ± 2.1 kcal/mol
6. C=C(S)Cl.CN=O; Ea = 67.5 ± 0.5 kcal/mol
7. C=[NH+][O-].CC(=S)Cl; Ea = 88.3 ± 0.5 kcal/mol


From CC(O)CNN
1. CC(O)C=N.N; Ea = 71.6 ± 0.5 kcal/mol
2. C=CCNN.O; Ea = 72.2 ± 0.4 kcal/mol
3. C/C=C/NN.O; Ea = 75.2 ± 0.4 kcal/mol
4. CC=O.CNN; Ea = 91.3 ± 0.4 kcal/mol


From C#CC(=C=C=S)CCN
1. NCCC1=C=CSC#C1; Ea = 33.2 ± 0.7 kcal/mol
2. C#CC1(C=C=S)CCN1; Ea = 51.3 ± 0.7 kcal/mol
3. C=C=C1CCNC1=C=S; Ea = 56.6 ± 0.6 kcal/mol
4. C#C/C(C#CS)=C\CN; Ea = 57.8 ± 0.6 kcal/mol


From CC/C(S)=C/Br.OC12CCN1C2
1. CC[C@](S)(CBr)O[C@]12CCN1C2; Ea = 47.0 ± 0.8 kcal/mol


From C/N=C/C(N)O.SPC1=CC1
1. C=N[C@H]([C@H](N)O)C1(PS)CC1; Ea = 23.9 ± 0.8 kcal/mol
2. C=N[C@H]([C@@H]1C[C@H]1PS)[C@@H](N)O; Ea = 25.6 ± 0.8 kcal/mol
3. C/N=C/[C@H](N)O[C@H]1C[C@@H]1PS; Ea = 43.5 ± 0.8 kcal/mol


From C=C(CC)SC.ClC1COCS1
1. CC[C-]1CCOCC(Cl)S[S+]1C; Ea = 57.5 ± 0.8 kcal/mol
2. CC[C@](C)(SC)[C@@]1(Cl)COCS1; Ea = 64.3 ± 0.9 kcal/mol
3. CC[C@H](C[C@@]1(Cl)COCS1)SC; Ea = 80.0 ± 0.8 kcal/mol
4. CC[C@H](C[C@]1(Cl)COCS1)SC; Ea = 83.1 ± 0.9 kcal/mol
5. CC[C@](C)(SC)[C@@H]1OCS[C@H]1Cl; Ea = 90.0 ± 0.9 kcal/mol


From CC1=C=NC(=C=S)CN1
1. C/C(C#N)=[NH+]/CC#C[S-]; Ea = 13.4 ± 2.1 kcal/mol
2. C=C1NCC2(C=S)N=C12; Ea = 57.1 ± 0.7 kcal/mol
3. CC1=C=NC(C=S)=CN1; Ea = 64.8 ± 2.1 kcal/mol


From S=C=C1C2=CCC1O2
1. [S-]C#CC1CC=C=[O+]1; Ea = 9.9 ± 2.1 kcal/mol
2. O=CCC=C=C=C=S; Ea = 14.8 ± 2.1 kcal/mol


From C/C=C(/CC)C1(Br)CC1
1. Br.C=CC(CC)=C1CC1; Ea = 44.6 ± 0.7 kcal/mol
2. Br.C/C=C(/CC)C1=CC1; Ea = 54.0 ± 0.6 kcal/mol
3. C=CC(Br)/C(=C\C)CC; Ea = 67.4 ± 0.6 kcal/mol


From C=C(C)C(O)(Cl)CN
1. C=C(C)C(=O)CN.Cl; Ea = 29.3 ± 0.6 kcal/mol
2. CC1(C)OC1(Cl)CN; Ea = 65.8 ± 0.6 kcal/mol


From OC/C(=C\S)CSO
1. C=C(C=S)CSO.O; Ea = 35.4 ± 0.6 kcal/mol
2. C=C(C=S)CO.OS; Ea = 55.7 ± 0.6 kcal/mol
3. O.OC/C(C=S)=C\S; Ea = 59.3 ± 0.6 kcal/mol
4. O=S1CC(CO)C1S; Ea = 61.5 ± 2.1 kcal/mol


From CP(C)/C=C/C[SiH3]
1. C=CC([SiH3])P(C)C; Ea = 66.0 ± 0.5 kcal/mol
2. C=P(C)=CCC[SiH3]; Ea = 79.5 ± 0.5 kcal/mol
3. C.C/P=C/C=C\[SiH3]; Ea = 90.5 ± 0.5 kcal/mol